Calculated relative energies of isomers, kcal/mol (gas phase, no zero-point energy; best shapes found; from a machine-learned potential)

| isomer | energy |
|---|---|
| C[C@@H](Cl)[C@@H](O)OC=O | 0.0 |
| C[C@@H](OC=O)[C@@H](O)Cl | 3.2 ± 0.6 |
| C[C@H]1O[C@@H](Cl)O[C@@H]1O | 12.3 ± 0.6 |
| CCOC(Cl)OC=O | 14.4 ± 0.6 |
| C[C@H](C=O)O[C@H](O)Cl | 21.0 ± 0.6 |
| C=C[C@@H](O)O[C@@H](O)Cl | 25.6 ± 0.6 |

---

| isomer | energy |
|---|---|
| N/C=C\CC(=S)C(=S)Cl | 0.0 |
| C=CC(N)SC(Cl)=C=S | 14.7 ± 0.7 |
| C=CC(=[NH2+])S/C(Cl)=C/[S-] | 19.3 ± 0.7 |

---

| isomer | energy |
|---|---|
| C=C(N)C(=C)C=O | 0.0 |
| C=C(N)C1=COC1 | 25.6 ± 0.5 |
| CC1OCC1=C=N | 32.3 ± 0.5 |
| NC1=C(CO)C=C1 | 54.8 ± 0.5 |
| NC1=C2COC2C1 | 57.7 ± 0.5 |
| [NH2+]=C1CC=C1C[O-] | 77.6 ± 0.5 |

---

| isomer | energy |
|---|---|
| O=C(P)C(=O)SS | 0.0 |
| O=C(SS)C(O)=P | 0.5 ± 0.5 |
| O=C1SSC1(O)P | 2.4 ± 0.5 |
| O=C(P)C(=O)[SH]=S | 30.4 ± 0.5 |
| [O-]C(=P)/C(O)=[S+]/S | 32.9 ± 0.5 |

---

| isomer | energy |
|---|---|
| FC1=CCC1=C=NS | 0.0 |
| FC1=CC/C1=C/N=S | 0.7 ± 2.1 |
| FC1=CC=C1/C=N/S | 20.6 ± 0.6 |

---

| isomer | energy |
|---|---|
| C=CC(=O)C(C)C(=S)C(N)=O | 0.0 |
| C=C[C@]1(O)OC(=N)C(=S)[C@H]1C | 10.5 ± 0.8 |
| C=CC(=O)C(C)C(=S)C(=N)O | 14.2 ± 0.8 |
| C=C/C(O)=C(\C)C(=S)C(=N)O | 17.3 ± 0.8 |
| C[C@@H]1C2=C(N)O[C@@]1(O)C=CS2 | 25.6 ± 0.8 |
| C=C=C(O)C(C)C(=S)C(N)=O | 25.7 ± 0.8 |

---

| isomer | energy |
|---|---|
| CC[C@H]1C(=O)C[C@]1(C)CC | 0.0 |
| CCC(=C=O)C(C)(C)CC | 5.0 ± 0.4 |
| C=C(O)/C(CC)=C(/C)CC | 9.7 ± 0.4 |
| CCC1=C(O)CC1(C)CC | 13.4 ± 0.4 |
| CC=C=C(O)CC(C)CC | 23.9 ± 0.4 |

---

| isomer | energy |
|---|---|
| NNC(=O)C1=NCOC1 | 0.0 |
| C=NC(C=O)C(=O)NN | 9.0 ± 0.6 |
| N/N=C(/O)C1=NCOC1 | 10.5 ± 0.6 |
| NN/C(O)=C1\COC=N1 | 14.9 ± 0.6 |
| O=C1NNC12COCN2 | 17.6 ± 0.6 |
| NN/C([O-])=C1/COC=[NH+]1 | 32.5 ± 0.6 |

---

| isomer | energy |
|---|---|
| C=C(C)C(C)(F)CC | 0.0 |
| CC1(C)CCC1(C)F | 1.4 ± 0.6 |
| C=C(F)C(C)(C)CC | 2.7 ± 0.6 |
| C=C(F)CCC(C)C | 3.7 ± 0.6 |

---

| isomer | energy |
|---|---|
| CCN[C@H]1CC[C@@H](O)C1=O | 0.0 |
| CCNC(CC)C(=O)C=O | 12.1 ± 0.7 |
| C=CC(NCC)/C(O)=C/O | 24.7 ± 0.7 |